Calculated reactions, lowest barriers found (electronic energies, gas phase; reactants and products apart; from a machine-learned potential)

CPC(O)(F)Cl.OC#C/C=C/O

| product | barrier (kcal/mol) | reaction energy (kcal/mol) |
|---|---|---|
| CP([C@H](O)C=C=CO)[C@@](O)(F)Cl | 29 ± 2 | -29 ± 1 |
| CP(C(O)=C=CCO)C(O)(F)Cl | 40 ± 1 | -32 ± 1 |
| OCC=C=C(O)CPC(O)(F)Cl | 68 ± 1 | -27 ± 1 |


CC(C#N)(CF)N=C=C=O

| product | barrier (kcal/mol) | reaction energy (kcal/mol) |
|---|---|---|
| C=C(C#N)CF.N#CC=O | 25 ± 1 | -16 ± 1 |
| C/C(C#N)=C\F.N#CC=O | 28 ± 1 | -19 ± 1 |
| C/C(C#N)=C/F.N#CC=O | 29 ± 1 | -18 ± 1 |